Computed barriers for different R in [R]CC(=O)Cl with acetic acid (gas phase, electronic energies; relative to separate molecules; lowest routes found; from a machine-learned potential, ±0.8 kcal/mol)

R = difluoromethyl: CC(=O)O.O=C(Cl)CC(F)F → CC(=O)OC(=O)CC(F)F.Cl

barrier, kcal/mol
CC(=O)CC(=O)Cl.CC(=O)O → CC(=O)CC(=O)OC(C)=O.Cl: 29.0
CC(=O)O.O=C(Cl)CC(F)F → CC(=O)OC(=O)CC(F)F.Cl: 14.4
CC(=O)O.O=C(Cl)COC(F)(F)F → CC(=O)OC(=O)COC(F)(F)F.Cl: 37.3
CC(=O)O.COCC(=O)Cl → COCC(=O)OC(C)=O.Cl: 34.7
CC(=O)O.COCCC(=O)Cl → COCCC(=O)OC(C)=O.Cl: 33.8
CC(=O)O.O=C(Cl)CC(F)(F)F → CC(=O)OC(=O)CC(F)(F)F.Cl: 37.0
CC(=O)Cl.CC(=O)O → CC(=O)OC(C)=O.Cl: 28.0
CC(=O)O.O=C(Cl)CCF → CC(=O)OC(=O)CCF.Cl: 37.8